Calculated start, saddle point and product (gas phase, electronic energies; machine-learned potential, ±0.6 kcal/mol)

CC(O)N/C(F)=C/N → CC=O.N=C(F)CN (loss of acetaldehyde)

Start (Å)
C -1.15 1.14 -2.09
C -0.11 0.81 -1.05
O 0.52 2.04 -0.71
N -0.72 0.15 0.09
C 0.13 -0.46 0.98
F 1.03 0.36 1.64
C 0.22 -1.77 1.23
N 1.19 -2.35 2.05
H -0.68 1.64 -2.93
H -1.63 0.22 -2.43
H -1.90 1.80 -1.66
H 0.63 0.10 -1.44
H 1.14 1.86 0.00
H -1.39 0.77 0.55
H -0.46 -2.43 0.72
H 0.87 -3.15 2.55
H 1.65 -1.69 2.65

Saddle point (Å), 37.8 kcal/mol above the start
C -1.32 1.38 -1.70
C -0.37 0.27 -1.28
O 0.85 0.66 -1.04
N -1.07 -0.29 0.10
C -0.28 -0.64 1.06
F -0.67 -0.37 2.31
C 1.05 -1.09 0.82
N 1.99 -1.20 1.90
H -0.99 1.75 -2.67
H -2.34 1.02 -1.79
H -1.27 2.20 -0.98
H -0.48 -0.61 -1.93
H 1.25 -0.18 -0.06
H -1.94 0.15 0.38
H 1.07 -1.93 0.13
H 1.66 -1.79 2.65
H 2.20 -0.29 2.29

Product (Å), +1.3 kcal/mol from the start
C -0.83 2.18 -1.52
C 0.23 1.14 -1.31
O 1.14 1.25 -0.52
N -1.54 -0.77 0.29
C -0.67 -1.25 1.06
F -0.84 -1.25 2.40
C 0.64 -1.86 0.67
N 1.81 -1.23 1.24
H -0.85 2.47 -2.57
H -1.80 1.73 -1.28
H -0.64 3.04 -0.89
H 0.13 0.23 -1.93
H 0.70 -1.83 -0.42
H -2.34 -0.43 0.82
H 0.62 -2.91 0.97
H 1.74 -1.19 2.25
H 1.87 -0.27 0.90

Changing bonds at start, saddle and product (Å; atoms numbered as listed): C2–N4 1.45, 1.64, 3.06; O3–H13 0.96, 1.35, 3.12; C7–H13 3.94, 1.29, 1.09


C=C(S)C(=C=N)CBr → C=C1SC1([C]N)CBr

Start (Å)
C 0.51 -1.24 -1.60
C -0.39 -0.53 -0.91
S -2.03 -0.38 -1.56
C -0.06 0.20 0.32
C -0.91 1.06 0.85
N -1.72 1.73 1.47
C 1.25 0.01 1.00
Br 2.71 1.00 0.13
H 0.22 -1.80 -2.48
H 1.56 -1.25 -1.33
H -2.67 -0.52 -0.39
H -1.75 2.72 1.24
H 1.23 0.38 2.02
H 1.56 -1.03 0.98

Saddle point (Å), 36.4 kcal/mol above the start
C 0.58 -0.44 -1.97
C -0.29 -0.37 -0.95
S -1.93 -0.92 -0.90
C 0.11 0.15 0.41
C -0.63 1.17 0.83
N -1.89 1.34 0.80
C 1.16 -0.51 1.22
Br 2.97 0.01 0.67
H 0.29 -0.88 -2.91
H 1.59 -0.07 -1.85
H -2.37 0.44 0.32
H -2.30 2.26 0.71
H 1.10 -0.24 2.27
H 1.11 -1.58 1.08

Product (Å), +28.3 kcal/mol from the start
C 0.55 -0.25 -2.17
C -0.10 -0.44 -1.04
S -1.49 -1.24 -0.35
C -0.06 -0.09 0.37
C -0.36 1.29 0.74
N -1.62 1.61 0.65
C 0.89 -0.84 1.27
Br 2.71 -0.22 0.99
H 0.21 -0.70 -3.10
H 1.44 0.35 -2.17
H -2.32 0.92 0.37
H -1.91 2.55 0.83
H 0.67 -0.68 2.32
H 0.89 -1.90 1.03

Bond lengths, start to saddle to product (Å; atoms in order): S3–H11 1.34, 1.88, 2.42; S3–C4 2.78, 2.66, 1.97; N6–H11 3.07, 1.13, 1.03